Loss of formaldehyde: 5 computed examples (electronic energies, gas phase; reactants and products apart; closed-shell steps only)

barrier, reaction energy in kcal/mol
CC(C)NCO.O[C@]12CS[C@H]1C2>>C=O.CC(C)N.O=C1CCSC1  50.2 ± 0.8  -23.1 ± 0.8
CC(CO)c1ccc(F)cc1>>C/C=C1/C=CC(F)=CC1.C=O  62.5 ± 0.8  49.5 ± 0.8
CC(CO)C(C)(C)C>>C=O.CCC(C)(C)C  89.8 ± 0.3  16.9 ± 0.3
CSCC(CO)CCO>>C=O.CSCCCCO  94.5 ± 0.6  19.5 ± 0.6
CC(CO)C1CCC1>>C=O.CCC1CCC1  92.3 ± 0.3  19.6 ± 0.3